Computed reactions and their energies (electronic energies, gas phase; products apart)

# C=C=C(NN)/C(=C\C)C(C)Cl
- C=C1C(NN)=C([C@H](C)Cl)[C@H]1C: reaction energy -10.9 ± 0.8 kcal/mol  (ring closure (ring of 4))

---

# C#C/C=C\OC(C=C)CC#N
- C#CC(C=O)C/C=C/CC#N: reaction energy -13.1 ± 0.8 kcal/mol  ([3,3] sigmatropic shift)

---

# C=C=C(C)/C(=C/C)CO
- C=C1C(C)=C(CO)C1C: reaction energy -6.8 ± 0.4 kcal/mol  (ring closure (ring of 4))
- C=C1OC/C(=C\C)C1C: reaction energy -22.7 ± 0.4 kcal/mol

---

# C[C@]12N=C[C@H](CO1)O2
- C=O.Cc1ncco1: reaction energy 3.6 ± 0.6 kcal/mol  (retro-[4+2] cycloaddition)
- CC1=NC(C=O)CO1: reaction energy -13.7 ± 0.6 kcal/mol
- C=C1N=CC(O)CO1: reaction energy 6.3 ± 0.6 kcal/mol

---

# O=C1O[C@H](O)[C@@H]1CF
- O/C=C\CF.O=C=O: reaction energy -9.1 ± 0.6 kcal/mol  (retro-[2+2] cycloaddition)
- C=C1C(=O)OC1O.F: reaction energy 15.3 ± 0.6 kcal/mol  (loss of hydrogen fluoride)

---

# C=C1ONC=NC1S
- N=CN1CC(=O)C1S: reaction energy -32.8 ± 0.6 kcal/mol  ([3,3] sigmatropic shift)
- C=C1C=NC=NO1.S: reaction energy 7.3 ± 0.6 kcal/mol  (loss of hydrogen sulfide)
- C[C@]12ONC=N[C@H]1S2: reaction energy -6.4 ± 0.6 kcal/mol
- C[C@]12ON=CN1[C@H]2S: reaction energy -0.3 ± 0.6 kcal/mol